Addition: 25 computed examples (gas phase, no zero-point energy; relative to separate molecules; closed-shell steps only; from a machine-learned potential)

(reaction energy, barrier; kcal/mol)
C#C/C=C/S.C1=CCNSC=1 | C#CC(C=S)C1=CSNCC1 | -56 ± 1 | 10 ± 1
FC#CC1=CC1.O=C=C(S)C=O | O=CC(=S)C(=O)/C(=C/F)C1=CC1 | -52 ± 1 | 15 ± 1
CC(Cl)C1=NN1.N#CC1C=C1S | C[C@@H](Cl)C1([C@H]2C(=S)[C@@H]2C#N)NN1 | -47 ± 1 | 16 ± 1
CC(Cl)C1=NN1.N#CC1C=C1S | C[C@@H](Cl)C1=NN1[C@@H]1[C@@H](S)[C@@H]1C#N | -42 ± 1 | 16 ± 1
N/C=C\NO.O=NCC(S)S | NC(CNO)O/N=C/C(S)S | -35 ± 1 | 21 ± 1
C#CSNC.C/C=C(\S)CBr | CNS/C=C/C(C)C(=S)CBr | -37 ± 1 | 25 ± 1
C=C=C=CN=C.CP(O)C(P)S | C/N=C\C#CCPC(S)P(C)O | -38 ± 1 | 25 ± 2
CCOCNS.S=C1ON2SC12 | CCOCN(S)[C@@]1(S)ON2S[C@@H]21 | -10 ± 1 | 26 ± 1
C#CNN=C.C=C(CN)OC | C=NN=C=CC(C)(CN)OC | -34 ± 1 | 29 ± 1
C#CC#CN.O=c1nn[nH][nH]1 | C#CC(=C=N)C1(O)N=NNN1 | -10 ± 1 | 29 ± 1
CC(Cl)C1=NN1.N#CC1C=C1S | C[C@@H](Cl)C1(SC2=C[C@H]2C#N)NN1 | -33 ± 1 | 31 ± 1
C#CNN=C.C=C(CN)OC | C=NN=C=CCC(CN)OC | -31 ± 1 | 31 ± 1
C=C=C1COS1.CCCC(=N)O | CCCC(=O)N/C(C)=C1\COS1 | -47 ± 1 | 32 ± 1
C=C(Cl)CC=N.C=NCC#CC | C=C=C(CN=C)CC(Cl)CC=N | -23 ± 1 | 34 ± 1
Fc1cc[nH]c1.O=C1C(F)N1O | ON1[C@@H](F)[C@]1(O)[C@@H]1C=NC=C1F | -8 ± 1 | 40 ± 1
C1=NC2=C(CS2)O1.CC1=CC=NS1 | Cc1sncc1C12CSC1=NCO2 | -22 ± 1 | 44 ± 1
CC/C=N/C=N.Cc1nc(F)sc1N | CC1=N[C@@H](F)S[C@]1(N)[C@@H](C)/C=N/C=N | -11 ± 1 | 47 ± 1
N#C/C(N)=C/Br.O/N=C1\NN(O)O1 | N=C(/C(N)=C/Br)N1/C(=N\O)ON1O | -7 ± 1 | 47 ± 1
C#CC(=C)O.ONCCCCl | C=C(O)/C=C/ONCCCCl | -35 ± 1 | 48 ± 1
CC#C/N=C/P.[C-]#[N+]C/C=N/C | [C-]#[N+]C/C(=N/C)C(P)N=C=CC | -31 ± 1 | 49 ± 1
CC(=S)P(F)F.Clc1nnn[nH]1 | CC(Sn1nnc(Cl)n1)P(F)F | -12 ± 1 | 51 ± 1
C#CCOC=N.C=C(Br)C#CS | C#CCOC(=N)C(S)=C=C(C)Br | -31 ± 1 | 54 ± 1
C=C=C=CN=C.CP(O)C(P)S | C=NCC#CCOP(C)C(P)S | -16 ± 1 | 56 ± 1
NC(S)=C=C=S.O=CC(F)CO | N/C(S)=C(\C=S)OCC(F)C=O | -26 ± 1 | 62 ± 1
C/C=N/CCO.CC(=O)C1CO1 | CC(=O)[C@@]1([C@H](C)NCCO)CO1 | -20 ± 1 | 84 ± 1